Addition, calculated reaction energy and barrier (electronic energies, gas phase; relative to separate molecules; closed-shell steps only; from a machine-learned potential, ±0.8 kcal/mol)

(reaction energy, barrier; kcal/mol)
C1=CSNC1.N/C=C/B1CC1>>NC[C@@H](B1CC1)[C@H]1C=CNS1  -8  43
C1=CONC=N1.COC1=CCS1>>COC1(N2C=CON=C2)CCS1  -31  25
C=CP(C)N.Cl/C(Br)=C1\CP1>>CP(N)CCC(Cl)(Br)C1=PC1  -27  26
CC#COP.FC1=C(Cl)S1>>C=C=C(OP)[C@@]1(Cl)S[C@@H]1F  -72  17
C[C@@H]1C(=O)[C@H]1Br.FC1C/C1=C\Cl>>C[C@H]1[C@H](Br)[C@@]1(O)[C@@H](Cl)C1=C(F)C1  -13  47
B/C(C)=C(\C)F.CSC(C)=C=N>>B[C@@](C)(C(=C)F)[C@@](C)(C=N)SC  -14  34
BC1=C(C)CC1.OCCC(=S)Cl>>B[C@@]1([C@@](S)(Cl)CCO)CC=C1C  -13  20
C=CNC(C)N.O=C1CC=CP1>>C[C@@H](N)/N=C\CO[C@@H]1CC=CP1  2  59
CS/C=C(\C)O.F/C=C1\NCS1>>CS[C@@H](C(C)=O)[C@@]1(CF)NCS1  -35  21
CC12CC1=C2Br.FC1CC1=S>>C[C@@]12C=C1[C@]2(Br)S[C@@H]1C[C@H]1F  -33  10
C1=CSNC1.N/C=C/B1CC1>>N=C[C@@H](B1CC1)[C@H]1CNSC1  -11  34